Loss of hydrogen chloride, calculated (gas phase, no zero-point energy; products apart; closed-shell steps only; from a machine-learned potential, ±0.6 kcal/mol)

(reaction energy; kcal/mol)
O=C(O)N1OCC1Cl → Cl.O=C(O)N1C=CO1: 24.2
C=C(C)P(C)C(C)(Cl)CBr → C=C(C)P(C)/C(C)=C\Br.Cl: 19.3
CCC1(Cl)C[SiH2]1 → CCC1=C[SiH2]1.Cl: 19.1
C/C(=N/N)C(C)(Cl)Cl → C/C(Cl)=C(\C)N=N.Cl: 16.6
CBO[Si](N)(CC)C(C)(C)Cl → C=C(C)[Si](N)(CC)OBC.Cl: 21.1
C=C=CC(N)(Cl)C=O → C=C=C=C(N)C=O.Cl: 16.1
C=CC(C)(C)C(C)(C)Cl → C=CC(C)(C)C(=C)C.Cl: 19.4
O=C1C[C@@H](C(O)O)[C@H](Cl)SO1 → Cl.O=C1CC(C(O)O)=CSO1: 13.6
NC(Cl)(CO)NO → Cl.N=C(CO)NO: 13.2
OCC(F)(Cl)Cl → Cl.O=CC(F)Cl: 10.2
C=C(C)P(C)C(C)(Cl)CBr → C=C(C)P(C)/C(C)=C/Br.Cl: 15.9
C=CCCC(C)(Cl)SCC → C=CCCC(=C)SCC.Cl: 18.0
CC(C)(CO)[C@@H](Br)[C@H](N)Cl → CC(C)(CO)/C(Br)=C\N.Cl: 19.2
CC(=C=CCl)C(C)C → C#CC(=C)C(C)C.Cl: 16.5
CC(=C=CCl)C(C)C → C#CC(C)=C(C)C.Cl: 13.4